Isomers by computed energy, eV (gas phase, no zero-point energy; best shapes found)

| isomer | energy |
|---|---|
| CCC(=S)C(C)[SiH2]N | 0.00 |
| CC/C(S)=C(\C)[SiH2]N | 0.23 ± 0.02 |
| CC/C([S-])=C(\C)[SiH2][NH3+] | 0.79 ± 0.02 |

| isomer | energy |
|---|---|
| CC(C)(C)C1NC(=O)NC1=O | 0.00 |
| CC(C)(C)C1NC(=O)N=C1O | 0.71 ± 0.03 |
| CC(C)(C)C(N=C=O)C(N)=O | 0.75 ± 0.03 |
| CC(C)(C)C1NC(O)=NC1=O | 0.78 ± 0.03 |
| CC(C)(C)C(N)C(=O)N=C=O | 1.22 ± 0.03 |
| CC(C)(C)C(=N)C(=O)NC=O | 1.37 ± 0.03 |

| isomer | energy |
|---|---|
| C/N=C(/O)N=N | 0.00 |
| C/N=C(\[O-])N=[NH2+] | 0.67 ± 0.02 |
| CN1O/C1=N\N | 2.24 ± 0.02 |
| CN([O-])C#[N+]N | 2.84 ± 0.02 |

| isomer | energy |
|---|---|
| O=c1cc(-c2ccco2)[nH]c(=O)[nH]1 | 0.00 |
| O=C1CC(c2ccco2)=NC(=O)N1 | 0.59 ± 0.04 |
| O=c1cc(-c2ccco2)[nH]c(O)n1 | 0.77 ± 0.04 |
| N=C(O)/C=C(\N=C=O)c1ccco1 | 1.63 ± 0.04 |
| O=C1CC(c2ccco2)=[NH+]C([O-])=N1 | 1.72 ± 0.04 |
| O=C1C=C(c2ccco2)N=C([O-])[NH2+]1 | 1.84 ± 0.04 |